Lowest calculated barriers found (gas phase, electronic energies; relative to separate molecules; products apart, ions in contact; closed-shell steps only; machine-learned potential)

Start: C=CC=C=CC.O=C=CC1NN1
- C=C[C@H]1/C(=C/C)C(=O)[C@H]1C1NN1: activation energy 59 ± 4 kJ/mol, energy change -163 ± 4 kJ/mol  ([2+2] cycloaddition)
- C/C=C1\C=CCC(=O)C1C1NN1: activation energy 129 ± 9 kJ/mol, energy change -267 ± 4 kJ/mol  ([4+2] cycloaddition)
Start: CC#C/C=C/N.FCOPS
- CC=C=CC(N)P(S)OCF: activation energy 138 ± 3 kJ/mol, energy change -92 ± 3 kJ/mol  (addition)
Start: C/C=C/[N+](=O)[O-].CP(C)C
- C/C=C/N=O.CP(C)(C)=O: activation energy 128 ± 9 kJ/mol, energy change -184 ± 3 kJ/mol  (substitution at oxygen)
Start: C1=CC=NN=1.CCC(Cl)N=N
- C[C@H](c1cc[nH]n1)[C@@H](Cl)N=N: activation energy 280 ± 3 kJ/mol, energy change -467 ± 3 kJ/mol  (addition)
Start: C=C(CCCN)C1(C)CS1
- C=C(CS)C(=C)CCCN: activation energy 239 ± 3 kJ/mol, energy change 17 ± 3 kJ/mol
- C/C(C=S)=C(/C)CCCN: activation energy 256 ± 9 kJ/mol, energy change -13 ± 3 kJ/mol
- C[C@]12C[C@@]1(CCCN)CS2: activation energy 277 ± 9 kJ/mol, energy change 37 ± 3 kJ/mol
- C.C=C(CCCN)C1=CS1: activation energy 512 ± 3 kJ/mol, energy change 199 ± 3 kJ/mol  (loss of methane)
Start: C1CC2=C(OO2)S1.NN1C/C1=C\O
- NN1C[C@]1(C=O)[C@]12OO[C@H]1CCS2: activation energy 35 ± 4 kJ/mol, energy change -332 ± 4 kJ/mol  (addition)
Start: CC1=C=NO[C@H](S)[C@H]1C
- C/C=C(/C)C#N.O=CS: activation energy 3 ± 3 kJ/mol, energy change -288 ± 3 kJ/mol  (retro-[4+2] cycloaddition)
- C/C=C(\C)C#N.O=CS: activation energy 12 ± 3 kJ/mol, energy change -282 ± 3 kJ/mol  (retro-[4+2] cycloaddition)
- C[C@@H]1[C@@H](S)O[C@]1(C)C#N: activation energy 18 ± 3 kJ/mol, energy change -283 ± 3 kJ/mol  ([1,3] shift of a group)
Start: BC.CS(=O)(=O)/C=C/[N+](=O)[O-]
- CBOS(C)(=O)=CC[N+](=O)[O-]: activation energy 40 ± 3 kJ/mol, energy change -120 ± 3 kJ/mol  (addition)
- CBO/[N+]([O-])=C\CS(C)(=O)=O: activation energy 53 ± 3 kJ/mol, energy change -249 ± 3 kJ/mol  (addition)
Start: C#CC/C=C/[N+](=O)[O-].P
- C#CC/C=C/N1O[PH3]O1: activation energy 130 ± 3 kJ/mol, energy change -2 ± 3 kJ/mol  ([3+1] cycloaddition)
- C#CC/C=C/N(O)OP: activation energy 155 ± 9 kJ/mol, energy change -38 ± 3 kJ/mol  (addition)
- C#CCC(P)/C=[N+](/[O-])O: activation energy 163 ± 9 kJ/mol, energy change -46 ± 3 kJ/mol  (addition)
- C#CC/C=C/N=O.O=[PH3]: activation energy 236 ± 3 kJ/mol, energy change -84 ± 3 kJ/mol  (substitution at oxygen)
Start: O=[N+]([O-])/C=C/F
- [O-][N+]1=CC(F)O1: activation energy 172 ± 2 kJ/mol, energy change 59 ± 2 kJ/mol  (ring closure (ring of 4))
- O=NO/C=C/F: activation energy 268 ± 2 kJ/mol, energy change 8 ± 2 kJ/mol  ([1,2] shift of a group)
- C#CF.O=NO: activation energy 318 ± 2 kJ/mol, energy change 181 ± 2 kJ/mol
Start: C=C[N+](=O)[O-].CN(C)C
- C=C=[N+]([O-])[O-].C[NH+](C)C: activation energy 136 ± 3 kJ/mol, energy change 129 ± 3 kJ/mol  (hydrogen transfer between molecules)
- C=C[N+](C)(C)C.O=N[O-]: activation energy 142 ± 3 kJ/mol, energy change 65 ± 3 kJ/mol  (substitution at carbon)
- C=CN=O.C[N+](C)(C)[O-]: activation energy 262 ± 3 kJ/mol, energy change 149 ± 3 kJ/mol  (substitution at oxygen)
Start: ClC(Cl)=C1CS1
- ClCC1=C(Cl)S1: activation energy 219 ± 2 kJ/mol, energy change 98 ± 2 kJ/mol
- ClSC1=C(Cl)C1: activation energy 343 ± 9 kJ/mol, energy change 112 ± 2 kJ/mol
- ClC1=C(Cl)SC1: activation energy 393 ± 2 kJ/mol, energy change -40 ± 2 kJ/mol